Isomers by computed energy, kJ/mol (electronic energies, gas phase; best shapes found)

| isomer | energy |
|---|---|
| CS(=O)COCOCCF | 0 |
| [CH2-][S+](O)COCOCCF | 120 ± 3 |
| C[S+](O)[CH-]OCOCCF | 126 ± 3 |

---

| isomer | energy |
|---|---|
| O=C(Br)Cc1ccncc1 | 0 |
| O/C(Br)=C\c1ccncc1 | 64 ± 3 |
| O=C(Br)/C=C1/C=CN=CC1 | 100 ± 3 |
| O=C(Br)[C@H]1[C@H]2C=CN=C[C@H]21 | 152 ± 3 |
| O=C(Br)CC1=C=CN=CC1 | 313 ± 3 |

---

| isomer | energy |
|---|---|
| C=C(C#CS)C(C)=O | 0 |
| C/C(C#CS)=C\C=O | 13 ± 2 |
| C=C(C#CS)CC=O | 32 ± 2 |
| C=C=C=C(S)CC=O | 61 ± 2 |
| C=C(C=C=S)C1CO1 | 62 ± 2 |
| C=C(C#CS)C1CO1 | 121 ± 2 |

---

| isomer | energy |
|---|---|
| CN[C@H](N)[C@@H](C)/N=C\C=O | 0 |
| CNC(N)CC/N=C\C=O | 15 ± 3 |
| CN[C@H](N)[C@H]1CN1/C=C\O | 80 ± 3 |

---

| isomer | energy |
|---|---|
| FC(F)C1C=C[SiH2]OC1 | 0 |
| O[C@H]1[SiH2]C=C[C@H]1C(F)F | 123 ± 3 |
| FC(F)C1=COC([SiH3])C1 | 170 ± 3 |
| O=CC(/C=C\[SiH3])C(F)F | 176 ± 3 |
| O/C=C(/C=C\[SiH3])C(F)F | 188 ± 3 |
| O[C@H]1[C@@H](C=[SiH2])[C@@H]1C(F)F | 307 ± 3 |
| FC(F)[C@H]1CO[C@@H]1C=[SiH2] | 317 ± 3 |

---

| isomer | energy |
|---|---|
| O=C(Cl)CBr | 0 |
| O=C(Br)CCl | 4 ± 1 |
| O=CC(Cl)Br | 55 ± 1 |
| O/C(Br)=C/Cl | 84 ± 1 |
| ClC1(Br)CO1 | 144 ± 1 |

---

| isomer | energy |
|---|---|
| C=CC(=O)Cc1cc[nH]p1 | 0 |
| C=C1C(=O)CC2=P[C@H]2[C@H]1N | 193 ± 3 |
| C=C1C(=O)CC2=CC1NP2 | 255 ± 3 |
| CC1=C([O-])CC2=CC1[NH+]=P2 | 422 ± 3 |

---

| isomer | energy |
|---|---|
| C[SiH2]OCOCc1ccc(Cl)cc1 | 0 |
| COC[SiH2]OCc1ccc(Cl)cc1 | 62 ± 4 |
| [SiH3]COCOCc1ccc(Cl)cc1 | 193 ± 4 |

---

| isomer | energy |
|---|---|
| C=C=CC/C=C/C=O | 0 |
| C#CCC(C=C)C=O | 22 ± 1 |
| C=CC1(C=O)CC1=C | 30 ± 1 |
| C=C=CO/C=C/C=C | 83 ± 1 |
| C=CC1C=C=COC1 | 126 ± 1 |
| C=C[C@H]1C=C=C[C@H]1O | 198 ± 8 |

---

| isomer | energy |
|---|---|
| O=C(O)SCO | 0 |
| O=C(S)OCO | 21 ± 2 |
| OCOC(O)=S | 41 ± 2 |
| OC1(S)OCO1 | 153 ± 2 |